Calculated start, saddle point and product (electronic energies, gas phase; from a machine-learned potential, ±0.6 kcal/mol)

CCC(CO)CF → C=CCC.C=O.F

Reactant (Å):
C -0.96 -0.80 -1.92
C 0.29 -0.27 -1.23
C 0.20 -0.23 0.30
C -0.84 0.78 0.77
O -1.08 0.71 2.17
C 1.59 0.06 0.89
F 1.59 1.18 1.72
H -1.81 -0.13 -1.78
H -1.24 -1.77 -1.51
H -0.80 -0.91 -2.98
H 1.14 -0.90 -1.51
H 0.53 0.73 -1.60
H -0.13 -1.20 0.65
H -0.53 1.79 0.48
H -1.79 0.57 0.30
H -0.29 1.04 2.60
H 1.95 -0.77 1.50
H 2.32 0.27 0.11

Transition state (Å), 57.1 kcal/mol above it:
C -0.97 -0.98 -1.95
C 0.24 -0.30 -1.32
C 0.26 -0.46 0.20
C -0.78 1.00 0.77
O -0.88 1.07 2.06
C 1.45 -0.26 0.90
F 1.39 1.42 2.21
H -1.90 -0.56 -1.57
H -0.97 -2.05 -1.73
H -0.96 -0.85 -3.03
H 1.15 -0.73 -1.74
H 0.25 0.76 -1.57
H -0.38 -1.24 0.60
H -0.19 1.76 0.27
H -1.69 0.71 0.25
H 0.17 1.34 2.33
H 1.63 -0.73 1.85
H 2.29 0.24 0.43

Product (Å), at +17.6 kcal/mol:
C -0.72 -0.59 -2.21
C 0.72 -0.80 -1.75
C 0.83 -0.98 -0.27
C -1.44 0.86 1.37
O -1.39 0.74 2.57
C 1.48 -0.15 0.55
F 0.66 2.23 3.27
H -1.13 0.32 -1.78
H -1.35 -1.43 -1.90
H -0.78 -0.50 -3.29
H 1.13 -1.68 -2.25
H 1.34 0.05 -2.05
H 0.32 -1.84 0.16
H -0.83 1.59 0.83
H -2.11 0.22 0.77
H -0.11 1.70 3.17
H 1.52 -0.30 1.61
H 1.99 0.72 0.16

Changing bonds at start, saddle and product (Å; atoms numbered as listed): C3–C4 1.52, 1.89, 3.35; O5–H16 0.96, 1.11, 1.70; C6–F7 1.40, 2.14, 3.71; F7–H16 2.08, 1.23, 0.94


C[SiH2][C@@]1(Cl)C[C@@H]1[C@@H](C)N → C[SiH2]/C(Cl)=C(\C)C(C)N

Reactant (Å):
C -3.14 -1.24 -1.68
Si -1.87 -1.36 -0.33
C -0.47 -0.17 -0.61
Cl 0.41 -0.51 -2.12
C -0.58 1.28 -0.22
C 0.33 0.38 0.55
C 1.83 0.55 0.46
C 2.31 1.52 1.54
N 2.57 -0.70 0.58
H -3.56 -0.24 -1.72
H -3.95 -1.95 -1.51
H -2.69 -1.46 -2.65
H -1.31 -2.73 -0.24
H -2.45 -0.99 0.98
H -1.51 1.62 0.23
H -0.11 1.99 -0.89
H -0.01 0.04 1.52
H 2.07 0.97 -0.51
H 3.38 1.66 1.47
H 1.81 2.48 1.44
H 2.08 1.12 2.53
H 2.38 -1.13 1.48
H 2.27 -1.35 -0.13

Transition state (Å), 69.9 kcal/mol above it:
C -2.89 -1.22 -2.01
Si -1.70 -1.60 -0.62
C -0.10 -0.69 -0.69
Cl 1.02 -1.25 -1.91
C -0.71 1.41 0.51
C 0.30 0.39 0.15
C 1.78 0.71 0.39
C 1.99 1.76 1.47
N 2.60 -0.45 0.73
H -3.20 -0.17 -1.99
H -3.78 -1.84 -1.92
H -2.42 -1.42 -2.97
H -1.39 -3.05 -0.66
H -2.30 -1.26 0.69
H -0.60 1.95 1.44
H -1.70 1.33 0.09
H -0.25 0.06 1.15
H 2.16 1.11 -0.56
H 3.06 1.91 1.60
H 1.52 2.70 1.23
H 1.60 1.41 2.43
H 2.29 -0.85 1.60
H 2.53 -1.17 0.02

Product (Å), at -7.1 kcal/mol:
C -2.53 -0.56 -2.65
Si -1.91 -1.32 -1.07
C -0.21 -0.65 -0.68
Cl 0.87 -1.06 -2.02
C -0.59 0.35 1.56
C 0.28 0.03 0.37
C 1.74 0.46 0.48
C 1.91 1.82 1.12
N 2.54 -0.52 1.22
H -2.67 0.51 -2.53
H -3.48 -1.00 -2.93
H -1.82 -0.73 -3.45
H -1.78 -2.78 -1.21
H -2.85 -1.04 0.04
H -0.75 1.42 1.65
H -1.56 -0.14 1.50
H -0.10 0.02 2.48
H 2.15 0.50 -0.52
H 2.95 2.11 1.08
H 1.32 2.58 0.60
H 1.60 1.81 2.17
H 2.19 -0.62 2.17
H 2.48 -1.43 0.78

Bond lengths, start to saddle to product (Å; atoms in order): C3–C5 1.51, 2.50, 2.48; C6–H17 1.09, 1.18, 2.14; C5–H17 2.21, 1.56, 1.09